Calculated reactions, lowest barriers found (gas phase, no zero-point energy; products apart, ions in contact; closed-shell steps only; from a machine-learned potential)

product, reaction energy, barrier (kJ/mol)

**C=NCONC**
C=NC[NH+](C)[O-]	52 ± 2	105 ± 2  ([2,3] sigmatropic shift)
[CH2-]/[NH+]=C/ONC	152 ± 2	255 ± 2
C=N.C=NCO	-72 ± 2	309 ± 2

---

**CP/C(C)=C(/C)C=O**
C/P=C(C)/C(C)=C\O	23 ± 2	87 ± 2  ([1,5] hydrogen shift)
CC1=COPC1(C)C	-62 ± 2	203 ± 3
C/P=C(\C)C(C)C=O	8 ± 2	226 ± 2  ([1,3] hydrogen shift)
C/P=C(/C)C1(C)CO1	91 ± 2	261 ± 9
C/C(=C/O)C1(C)CP1	47 ± 2	265 ± 2
CO/C=C(/C)C(C)=P	88 ± 2	305 ± 2  ([1,5] shift of a group)

---

**C=C(C)[C@@]1(C)CC[C@H](Cl)S1**
CC(C)=C(C)CCC(=S)Cl	54 ± 3	214 ± 3
C=C(C)C(=C)CCC(S)Cl	72 ± 3	255 ± 9
C=C(C)C1(C)CC=C[SH+]1.[Cl-]	189 ± 3	350 ± 3  (loss of chloride)

---

**CC[SiH](C)CON**
CC[SiH](C)OCN	-290 ± 2	189 ± 9
CC[SiH](C)C=O.N	-114 ± 2	277 ± 2  (loss of ammonia)
C=[Si](C)CC.NO	125 ± 2	322 ± 2

---

**NC(O)(Br)C(Cl)=C=CN=O**
Br.NC(=O)C(Cl)=C=CN=O	-18 ± 3	41 ± 3  (loss of hydrogen bromide)
Br.N=C(O)C(Cl)=C=CN=O	39 ± 3	80 ± 3  (loss of hydrogen bromide)
N.O=NC=C=C(Cl)C(=O)Br	42 ± 3	159 ± 3  (loss of ammonia)
NC(=O)Br.O=NCC#CCl	23 ± 3	192 ± 3
N=C(O)Br.O=NCC#CCl	95 ± 3	220 ± 3
NC(O)(Br)C(Cl)=C=C=NO	-6 ± 3	251 ± 3  ([1,3] hydrogen shift)

---

**C=C1CNC1(N)C(=C)OC**
C=C(OC)[C@@]12NC[C@]1(C)N2	72 ± 3	370 ± 3